Loss of ketene, calculated barrier (electronic energies, gas phase; closed-shell steps only; from a machine-learned potential, ±3 kJ/mol)

barrier in kJ/mol
C=C(O)N(C[SiH3])[SiH2]C | C=C=O.C[SiH2]NC[SiH3] | 173
CC(=O)O/C(=C\O)NN | C=C=O.NNC(=O)CO | 231
CC=C=C(C(C)=O)C(C)Br | C=C=O.CCC#CC(C)Br | 322
C=C(O)CC=S | C=C=O.CC=S | 375
C=C(O)C(N)CC(F)(Br)Br | C=C=O.NCCC(F)(Br)Br | 400